Lowest calculated barriers found (gas phase, electronic energies; products apart; from a machine-learned potential)

reaction, barrier, reaction energy (kJ/mol)
CC(C)C1=C=CC(F)=NS1 >> CC(C)C#C/C=C(/F)N=S  124 ± 9  91 ± 9
CC(C)C1=C=CC(F)=NS1 >> C#CC(=S)C(C)C.N#CF  223 ± 3  121 ± 3
CC(C)C1=C=CC(F)=NS1 >> C=CC.FC1=NSC#CC1  331 ± 4  195 ± 3
C=C=C=NC1(N)SN=C1C >> C=C=C1N=C(N)C(C)=NS1  70 ± 3  -166 ± 3
C=C=C=NC1(N)SN=C1C >> C=C(C#N)N1SC(N)=C1C  105 ± 3  -131 ± 3
C=C(O)OC(=C=S)CC >> CCC#CSCC(=O)O  72 ± 3  -105 ± 3
C=C(O)OC(=C=S)CC >> C=C=O.CCC(=O)C=S  142 ± 9  -28 ± 3
C=C(O)OC(=C=S)CC >> CCC(=C=S)OC(C)=O  209 ± 3  -106 ± 3
C/N=C(/O)C(CCN)OC >> CNC(=O)C(CCN)OC  138 ± 3  -71 ± 3